Computed reactions, easiest found (gas phase, electronic energies; relative to separate molecules; products apart, ions in contact; closed-shell steps only; machine-learned potential)

Reactions of C=CC(Br)S(C)=O
- CSOC/C=C/Br: energy change 3.8 ± 0.5 kcal/mol, barrier 23.9 ± 0.5 kcal/mol  ([2,3] sigmatropic shift)
- C[S+]1C=CCO1.[Br-]: energy change 22.2 ± 0.6 kcal/mol, barrier 38.4 ± 0.5 kcal/mol  (loss of bromide)
- C/C=C/Br.C=S=O: energy change 14.6 ± 0.5 kcal/mol, barrier 40.7 ± 0.5 kcal/mol
- C/C=C\Br.C=S=O: energy change 14.0 ± 0.5 kcal/mol, barrier 41.8 ± 0.5 kcal/mol
- C=C[C-](Br)[S+](C)O: energy change 24.7 ± 0.5 kcal/mol, barrier 48.1 ± 0.5 kcal/mol  ([1,3] hydrogen shift)
- C=CC(Br)[S+]([CH2-])O: energy change 29.3 ± 0.5 kcal/mol, barrier 51.0 ± 0.5 kcal/mol  ([1,3] hydrogen shift)
- C[S+]1OCC[C-]1Br: energy change 29.0 ± 0.5 kcal/mol, barrier 85.9 ± 0.5 kcal/mol

* * *

Reactions of C=C(C)[C@@H](C)C[C@H](C)F
- C=C(C)C(C)/C=C/C.F: energy change 15.3 ± 0.6 kcal/mol, barrier 61.0 ± 0.6 kcal/mol  (loss of hydrogen fluoride)
- C=CCC(C)C(=C)C.F: energy change 17.5 ± 0.6 kcal/mol, barrier 63.0 ± 0.6 kcal/mol  (loss of hydrogen fluoride)
- C=C(C)F.CC=C(C)C: energy change 22.2 ± 0.6 kcal/mol, barrier 63.3 ± 0.6 kcal/mol

* * *

Reactions of CC1=[S+][BH2-]CC1Br
- C[C@@H]1SBC[C@@H]1Br: energy change -32.0 ± 0.5 kcal/mol, barrier 26.2 ± 0.5 kcal/mol  (hydrogen shift)
- BSC(C)C(=C)Br: energy change -0.6 ± 0.5 kcal/mol, barrier 45.6 ± 0.5 kcal/mol
- CC1=[S+][BH2-]C1CBr: energy change 10.3 ± 0.5 kcal/mol, barrier 47.4 ± 0.5 kcal/mol
- CBS/C(C)=C/Br: energy change -11.7 ± 0.5 kcal/mol, barrier 56.0 ± 0.5 kcal/mol
- C=C1[SH+][BH2-]CC1Br: energy change 11.6 ± 0.5 kcal/mol, barrier 71.6 ± 0.5 kcal/mol  ([1,3] hydrogen shift)

* * *

Reactions of NC1=N[C@@H]2C[C@H](O1)O2
- NC(=O)/N=C\CC=O: energy change -18.8 ± 0.6 kcal/mol, barrier 15.4 ± 0.6 kcal/mol
- C=CO/C(N)=N\C=O: energy change -1.3 ± 0.6 kcal/mol, barrier 55.0 ± 0.7 kcal/mol

* * *

Reactions of [SiH3]OC1BNC1
- C=[NH+]/[BH-]=C/O[SiH3]: energy change 22.3 ± 0.4 kcal/mol, barrier 37.4 ± 0.4 kcal/mol  (ring opening)
- B=N.C=CO[SiH3]: energy change 14.9 ± 0.4 kcal/mol, barrier 46.0 ± 0.4 kcal/mol  (retro-[2+2] cycloaddition)
- [SiH3]O[BH-]1CC=[NH+]1: energy change -21.7 ± 0.4 kcal/mol, barrier 49.5 ± 0.4 kcal/mol
- BN/C=C/O[SiH3]: energy change -4.0 ± 0.4 kcal/mol, barrier 57.8 ± 0.4 kcal/mol
- O=CBNC[SiH3]: energy change 10.2 ± 0.4 kcal/mol, barrier 67.9 ± 0.4 kcal/mol
- C=NBCO[SiH3]: energy change 1.1 ± 0.4 kcal/mol, barrier 81.3 ± 0.4 kcal/mol

* * *

Reactions of CNOCF.OC#CC(F)=S
- CN(OCF)C(=S)C#CO.F: energy change -15.2 ± 0.8 kcal/mol, barrier 26.4 ± 0.8 kcal/mol
- CN(OCF)SC(F)C#CO: energy change -3.0 ± 0.8 kcal/mol, barrier 50.8 ± 0.8 kcal/mol  (addition)
- CNOC(F)C(O)=C=C(F)S: energy change -22.4 ± 0.8 kcal/mol, barrier 53.5 ± 0.8 kcal/mol  (addition)
- OC(=C=C(F)S)CNOCF: energy change -24.9 ± 0.8 kcal/mol, barrier 56.8 ± 0.8 kcal/mol  (addition)

* * *

Reactions of C[C@@H]1CCC2=N[C@@H]21
- CC1[CH-][N+]#CCC1: energy change 10.1 ± 0.5 kcal/mol, barrier 31.6 ± 0.5 kcal/mol  (ring opening)

* * *

Reactions of CC1(C)OC=CC(=S)C1F
- C=C(C)O/C=C\C(S)=C/F: energy change 31.7 ± 0.7 kcal/mol, barrier 59.3 ± 0.8 kcal/mol
- C=C(C)C(F)C(=S)CC=O: energy change 16.8 ± 0.7 kcal/mol, barrier 61.4 ± 0.7 kcal/mol
- CC(C)=CF.O=CC=C=S: energy change 37.2 ± 0.7 kcal/mol, barrier 61.6 ± 0.7 kcal/mol  (retro-[4+2] cycloaddition)
- CC1(C)S/C(=C/C=O)C1F: energy change 7.1 ± 0.7 kcal/mol, barrier 66.0 ± 2.1 kcal/mol  ([1,5] shift of a group)
- CC1(C)OC=CC(S)=C1F: energy change 7.5 ± 0.7 kcal/mol, barrier 66.6 ± 0.7 kcal/mol  ([1,3] hydrogen shift)
- C=C(C)C(F)C(=S)/C=C\O: energy change 12.7 ± 0.7 kcal/mol, barrier 66.8 ± 0.7 kcal/mol
- CC1(C)OC=C=C(S)C1F: energy change 46.6 ± 0.7 kcal/mol, barrier 68.9 ± 0.7 kcal/mol  ([1,3] hydrogen shift)

* * *

Reactions of C=NN/C(Cl)=C(/C)OC=S
- C=N/N=C(\Cl)[C@@]1(C)O[C@H]1S: energy change 3.7 ± 0.7 kcal/mol, barrier 21.2 ± 0.7 kcal/mol
- C#N.CC(OC=S)C(=N)Cl: energy change -20.9 ± 0.7 kcal/mol, barrier 38.6 ± 0.7 kcal/mol  (loss of hydrogen cyanide)

* * *

Reactions of C=CC(S(C)=O)C(F)(F)F
- CSOC/C=C/C(F)(F)F: energy change 1.1 ± 0.7 kcal/mol, barrier 21.8 ± 0.7 kcal/mol  ([2,3] sigmatropic shift)
- C/C=C/C(F)(F)F.C=S=O: energy change 11.0 ± 0.7 kcal/mol, barrier 38.1 ± 0.7 kcal/mol
- C=C[C-]([S+](C)O)C(F)(F)F: energy change 20.7 ± 0.7 kcal/mol, barrier 46.4 ± 0.7 kcal/mol  ([1,3] hydrogen shift)
- C=CC([S+]([CH2-])O)C(F)(F)F: energy change 29.2 ± 0.7 kcal/mol, barrier 55.0 ± 0.7 kcal/mol  ([1,3] hydrogen shift)
- CS(=O)C1(C(F)(F)F)CC1: energy change 2.1 ± 0.7 kcal/mol, barrier 72.8 ± 0.7 kcal/mol
- C[S+]1OCC[C-]1C(F)(F)F: energy change 21.5 ± 0.7 kcal/mol, barrier 81.4 ± 0.7 kcal/mol

* * *

Reactions of CC(C(O)=C=O)N(C)CO
- C=O.CNC(C)C(O)=C=O: energy change 17.4 ± 0.7 kcal/mol, barrier 41.5 ± 0.7 kcal/mol  (loss of formaldehyde)
- CN(CO)[C@@H]1C[C@]1(O)C=O: energy change -5.6 ± 0.7 kcal/mol, barrier 54.2 ± 0.7 kcal/mol
- CC(C=O)N(C)CO.[C-]#[O+]: energy change -15.2 ± 0.7 kcal/mol, barrier 61.0 ± 0.7 kcal/mol  (loss of carbon monoxide)

* * *

Reactions of CCC1(N)C=NCCC1
- CCC1=CN=CCC1.N: energy change 11.6 ± 0.6 kcal/mol, barrier 57.0 ± 0.6 kcal/mol  (loss of ammonia)
- CCC1=CCCN=C1.N: energy change 12.0 ± 0.6 kcal/mol, barrier 75.3 ± 0.6 kcal/mol  (loss of ammonia)
- C=NCCCC(=N)CC: energy change 16.2 ± 0.6 kcal/mol, barrier 81.1 ± 2.1 kcal/mol
- CCC1=C=NCCC1.N: energy change 50.1 ± 0.6 kcal/mol, barrier 84.1 ± 0.6 kcal/mol  (loss of ammonia)
- CC.N=C1C=NCCC1: energy change 14.9 ± 0.6 kcal/mol, barrier 102.0 ± 0.6 kcal/mol  (loss of ethane)